Calculated relative energies of isomers, kcal/mol (electronic energies, gas phase; best shapes found)

C=C(C(C)F)N(SC)C(C)=O < CS/N=C(/CCC=O)C(C)F < C=C(C(C)F)N(CC=O)SC < C=C([C@H](C)F)N(SC)[C@H]1CO1
0.0, 5.4 ± 0.8, 20.9 ± 0.8, 38.4 ± 0.8

N[C@H]1C[C@H](CO)C(=O)O1 < N=CCC(CO)C(=O)O < N/C=C/C(CO)C(=O)O < CC(CO)C(=O)OC=N
0.0, 11.4 ± 0.6, 12.4 ± 0.6, 16.3 ± 0.6

CC/C(=N\C)C(C)=O < C=C(O)/C(CC)=N/C < C=C([O-])/C(CC)=[NH+]/C < [CH2-][N+]1=C(CC)C1(C)O
0.0, 5.9 ± 0.6, 22.0 ± 0.6, 65.6 ± 0.6

CCC1(C)CC(=O)CO1 < C[C@H]1CC(=O)CO[C@H]1C < C/C=C(/C)CC(=O)CO
0.0, 1.1 ± 0.4, 9.3 ± 0.4